Calculated reaction energies (gas phase, no zero-point energy; machine-learned potential, ±0.02 eV)

reaction, reaction energy (eV)
C/C(N)=C1/CSN1C >> C/N=C1\CSC1(C)N  -0.92